Computed reactions and their energies (gas phase, no zero-point energy; from a machine-learned potential, ±3 kJ/mol)

Reactions of C#C[C@H]1OC[C@@]1(C)/C=C/Cl

| product | reaction energy (kJ/mol) | kind |
|---|---|---|
| C/C1=C/C(Cl)C=C=COC1 | -69 | [3,3] sigmatropic shift |
| C/C1=C\C(Cl)C=C=COC1 | +3 | [3,3] sigmatropic shift |
| CC1(/C=C/Cl)C=C=COC1 | +11 | [1,3] shift of a group |